Reactions found by calculation (electronic energies, gas phase; products apart; ±2 kJ/mol)

CCO[CH:1]([NH2:2])[S:3]C>>CCO[CH:1]=[NH:2].C[SH:3]
broken C1–S3, N2–H4; formed S3–H4
Ea = 165 kJ/mol   ΔE = 42 kJ/mol

CC[O:1][CH:2](SC)[NH2:3]>>CC[OH:1].CS[CH:2]=[NH:3]
broken O1–C2, N3–H4; formed O1–H4
Ea = 219 kJ/mol   ΔE = 51 kJ/mol

CSC(N)[O:3][CH2:2][CH3:1]>>CSC(N)[OH:3].[CH2:1]=[CH2:2]
broken C1–H4, C2–O3; formed O3–H4
Ea = 299 kJ/mol   ΔE = 75 kJ/mol

CS[CH:3]([O:2][CH2:1]C)[NH2:4]>>CS[CH:3]=[O:2].C[CH2:1][NH2:4]
broken C1–O2, C3–N4; formed C1–N4
Ea = 311 kJ/mol   ΔE = 14 kJ/mol

CCO[CH:1]([NH2:2])[S:3][CH3:4]>>CCO[CH:1]([S:3][NH2:2])[CH3:4]
broken C1–N2, S3–C4; formed C1–C4, N2–S3
Ea = 386 kJ/mol   ΔE = 25 kJ/mol

CS[CH:3](N)[O:2][CH2:1]C>>CS[C:3](N)=[O:2].C[CH3:1]
broken C1–O2, C3–H4; formed C1–H4
Ea = 388 kJ/mol   ΔE = -74 kJ/mol